Partners for CN=C=S: lowest computed barriers found (gas phase, electronic energies; relative to the pair in contact; products in contact; machine-learned potential, ±0.4 kcal/mol)

| partner | products | barrier (kcal/mol) | reaction energy (kcal/mol) |
|---|---|---|---|
| methoxide | C=N[C-]=S.CO | 0.9 | -2.6 |
| methaniminium | CN(C#[S+])CN | 1.7 | -0.8 |
| hydroperoxide ion | C=N[C-]=S.OO | 2.4 | 0.8 |
| azide ion | C/N=C(/[S-])N=[N+]=[N-] | 4.0 | -4.2 |
| methanethiolate | C/N=C(/[S-])SC | 4.5 | -11.3 |
| fluoride | C/N=C(\F)[S-] | 7.9 | -8.5 |
| acetaldehyde enolate | C=CO/C([S-])=N\C | 8.9 | -7.6 |
| cyanomethanide | C=N[C-]=S.CC#N | 11.4 | 2.0 |
| hydroxide | CO.N#C[S-] | 11.9 | -39.6 |
| borohydride | B.C/N=C/[S-] | 13.4 | 9.3 |
| acetate | C/N=C(/[S-])OC(C)=O | 13.9 | 9.0 |
| nitrite | C/N=C(/[S-])ON=O | 14.3 | 10.3 |
| ammonium | CNC([NH3+])=S | 18.6 | 4.8 |
| chloride | CCl.N#C[S-] | 21.3 | 0.6 |
| bromide | CBr.N#C[S-] | 23.3 | 7.1 |
| dihydrogen phosphate | COP(=O)(O)O.N#C[S-] | 28.5 | 8.1 |